Computed reactant, transition state and product (gas phase, no zero-point energy; machine-learned potential, ±0.5 kcal/mol)

CC(C)CCN=N → CCC(C)C.N#N (loss of nitrogen)

Start (Å)
C -0.7 0.9 -1.9
C -0.4 0.0 -0.7
C -1.6 -0.1 0.2
C 0.8 0.7 0.1
C 1.3 -0.2 1.3
N 1.7 -1.5 0.8
N 1.2 -2.5 1.3
H -1.0 1.9 -1.7
H 0.2 0.9 -2.6
H -1.5 0.5 -2.5
H -0.1 -1.0 -1.0
H -1.9 0.9 0.6
H -2.5 -0.5 -0.4
H -1.5 -0.7 1.0
H 1.6 0.8 -0.6
H 0.5 1.6 0.4
H 0.5 -0.3 2.0
H 2.1 0.3 1.7
H 0.5 -2.2 2.0

Saddle point (Å), 49.2 kcal/mol above the start
C -0.9 1.1 -2.0
C -0.6 0.2 -0.8
C -1.8 0.1 0.1
C 0.7 0.6 -0.1
C 1.1 -0.4 0.9
N 2.5 -2.5 1.5
N 2.0 -2.3 2.6
H -1.0 2.1 -1.6
H -0.0 1.1 -2.7
H -1.7 0.8 -2.6
H -0.4 -0.8 -1.3
H -2.0 1.1 0.5
H -2.7 -0.2 -0.5
H -1.6 -0.6 0.9
H 1.5 0.8 -0.8
H 0.5 1.5 0.4
H 0.6 -1.3 1.1
H 2.0 -0.2 1.5
H 1.4 -1.5 2.7

Product (Å), -58.2 kcal/mol from the start
C -1.0 1.3 -1.8
C -0.6 0.2 -0.8
C -1.7 0.1 0.2
C 0.7 0.6 -0.2
C 1.3 -0.5 0.7
N 2.6 -3.4 2.6
N 1.9 -2.8 3.3
H -1.2 2.3 -1.3
H -0.3 1.4 -2.6
H -2.0 1.1 -2.3
H -0.5 -0.7 -1.4
H -1.8 1.0 0.8
H -2.7 -0.1 -0.2
H -1.5 -0.7 0.9
H 1.4 0.8 -1.0
H 0.6 1.5 0.3
H 1.3 -1.5 0.2
H 2.3 -0.3 1.0
H 0.7 -0.6 1.6

Changing bonds at start, saddle and product (Å; atoms numbered as listed): C5–N6 1.46, 2.50, 3.71; N7–H19 1.04, 1.09, 3.03; C5–H19 2.32, 2.12, 1.09